Lowest calculated barriers found (electronic energies, gas phase; products apart; closed-shell steps only; machine-learned potential)

reaction, reaction energy, barrier (kJ/mol)
C/C=C(\C=N\C)N(C)CN>>C=N.CCC(/C=N/C)=N/C,73 ± 3,205 ± 3
C/C=C(\C=N\C)N(C)CN>>C/C=C(\C=N\C)NC.C=N,65 ± 3,242 ± 3
C/C=C(\C=N\C)N(C)CN>>C/N=C(\C=N\C)C(C)CN,-19 ± 3,333 ± 3
CC[C@](C)(SC)[C@](C)(N)C[SiH3]>>C=C(C[SiH3])C(C)(CC)SC.N,49 ± 3,306 ± 3
CC([SiH3])(Br)C1=CSCC1>>C[C@]([SiH3])(Br)[C@H]1[C]SCC1,179 ± 3,277 ± 3
CC([SiH3])(Br)C1=CSCC1>>C/C=C(\C=S)C(C)([SiH3])Br,85 ± 3,309 ± 3
CC([SiH3])(Br)C1=CSCC1>>C=C[C@H](C=S)[C@](C)([SiH3])Br,100 ± 3,335 ± 3
CC([SiH3])(Br)C1=CSCC1>>C=C(CC=S)C(C)([SiH3])Br,91 ± 3,381 ± 9
CC1CC=C(C#CCl)CO1>>C/C=C/C=C(/C#CCl)CO,49 ± 3,302 ± 3
CC1CC=C(C#CCl)CO1>>C=CC/C=C(/C#CCl)CO,80 ± 3,324 ± 3